CCl with 5 partners: lowest calculated barriers found (gas phase, no zero-point energy; reactants and products apart; closed-shell steps only; machine-learned potential)

methylenetrimethylphosphorane: CP(C)(C)(C)CCl, barrier 123 ± 2 kJ/mol, ΔE -2 ± 2 kJ/mol
hydroxyborane: OBCCl.[H][H], barrier 185 ± 1 kJ/mol, ΔE 14 ± 1 kJ/mol
hydrogen sulfide: CS.Cl, barrier 227 ± 1 kJ/mol, ΔE -12 ± 1 kJ/mol
nitric acid: ON(O)OCCl, barrier 265 ± 9 kJ/mol, ΔE 16 ± 2 kJ/mol
performic acid: COOC=O.Cl, barrier 274 ± 2 kJ/mol, ΔE 15 ± 2 kJ/mol